Calculated start, saddle point and product (gas phase, no zero-point energy; ±0.6 kcal/mol)

C=NC(=S)C(O)C=N → CN=C=S.N=CC=O

Start (Å)
C 0.083 -0.573 2.542
N 0.503 -0.059 1.465
C 0.682 -0.768 0.307
S 1.943 -1.759 0.030
C -0.332 -0.418 -0.779
O -1.603 -0.197 -0.259
C 0.178 0.799 -1.518
N -0.564 1.826 -1.547
H -0.001 0.052 3.422
H -0.197 -1.622 2.613
H -0.339 -1.264 -1.470
H -1.808 0.732 -0.445
H 1.162 0.716 -1.974
H -0.139 2.592 -2.059

Saddle point (Å), 45.9 kcal/mol above the start
C -0.927 0.383 1.615
N 0.151 -0.365 1.398
C 0.860 -1.131 0.779
S 2.080 -2.150 0.534
C -0.261 -0.659 -1.069
O -1.463 -0.330 -0.743
C 0.702 0.393 -1.418
N 0.355 1.613 -1.256
H -0.755 1.439 1.774
H -1.745 -0.091 2.145
H -0.085 -1.693 -1.337
H -1.427 0.283 0.150
H 1.689 0.062 -1.738
H 1.130 2.234 -1.475

Product (Å), -1.8 kcal/mol from the start
C -1.041 0.770 1.747
N 0.086 -0.102 1.711
C 0.858 -0.880 1.290
S 1.939 -1.923 0.750
C -0.310 -1.002 -1.615
O -1.360 -0.852 -1.041
C 0.724 0.084 -1.739
N 0.487 1.237 -1.259
H -0.732 1.734 2.144
H -1.800 0.340 2.395
H -0.050 -1.959 -2.091
H -1.423 0.886 0.737
H 1.647 -0.197 -2.248
H 1.279 1.855 -1.421

Changing bonds at start, saddle and product (Å; atoms numbered as listed): C3–C5 1.53, 2.21, 3.13; O6–H12 0.97, 1.08, 2.49; C1–H12 3.77, 1.55, 1.09


CC1CC(=C=O)OCP1 → C=PC(C)CC(=O)C=O

Start (Å)
C -0.478 -2.204 0.313
C 0.032 -0.807 0.647
C -0.998 0.265 0.242
C -0.363 1.586 -0.040
C -0.434 2.608 0.792
O -0.584 3.528 1.500
O 0.404 1.727 -1.186
C 1.156 0.554 -1.530
P 1.703 -0.515 -0.127
H -1.452 -2.380 0.775
H 0.211 -2.972 0.660
H -0.597 -2.323 -0.765
H 0.204 -0.734 1.724
H -1.762 0.365 1.014
H -1.513 -0.058 -0.668
H 2.027 0.906 -2.077
H 0.564 -0.067 -2.209
H 2.108 0.555 0.701

Saddle point (Å), 36.9 kcal/mol above the start
C -0.455 -2.120 0.119
C -0.055 -0.746 0.642
C -1.134 0.325 0.278
C -0.505 1.649 -0.073
C 0.246 2.267 0.991
O 0.409 3.149 1.743
O -0.050 1.818 -1.233
C 1.319 0.180 -1.529
P 1.662 -0.246 0.108
H -1.459 -2.376 0.461
H 0.230 -2.893 0.465
H -0.460 -2.135 -0.972
H 0.015 -0.794 1.732
H -1.851 0.415 1.095
H -1.670 0.013 -0.618
H 2.079 0.660 -2.129
H 0.517 -0.293 -2.072
H 1.388 1.164 0.757

Product (Å), -11.8 kcal/mol from the start
C -0.580 -2.138 0.542
C 0.099 -0.766 0.477
C -0.864 0.258 -0.129
C -0.357 1.674 -0.149
C 0.037 2.325 1.174
O -0.214 1.839 2.248
O -0.288 2.364 -1.141
C 1.645 -0.229 -1.811
P 1.761 -0.982 -0.336
H -1.485 -2.084 1.147
H 0.079 -2.886 0.981
H -0.854 -2.477 -0.457
H 0.328 -0.458 1.500
H -1.776 0.254 0.474
H -1.138 -0.011 -1.149
H 2.513 -0.264 -2.459
H 0.793 0.313 -2.197
H 0.528 3.304 1.053

Bond lengths, start to saddle to product (Å; atoms in order): O7–C8 1.44, 2.15, 3.30; P9–H18 1.41, 1.58, 4.67; C5–H18 3.27, 1.61, 1.10